Loss of hydrogen fluoride: 10 computed examples (gas phase, electronic energies; closed-shell steps only)

(barrier; kcal/mol)
C[C@H]1[C@H](F)ON[C@@]1(O)Cl>>CC1=CONC1(O)Cl.F  55.3 ± 0.6
C=C1CCCC(C)(F)C1>>C=C1CCCC(=C)C1.F  60.2 ± 0.6
CCC/C(Cl)=C(\N)C(O)F>>CCC/C(Cl)=C(\N)C=O.F  41.0 ± 0.7
CC[C@](F)(CO)[C@@H](C)Cl>>CC/C(=C\O)C(C)Cl.F  61.2 ± 0.6
CC(N)C(C)(F)F>>C/C(N)=C(\C)F.F  69.3 ± 0.5
C[C@H](O)[C@@](F)(C=O)CCl>>C/C(O)=C(\C=O)CCl.F  72.0 ± 0.6
O=CPF>>F.O=C=P  70.6 ± 0.3
OB(O)/C=C\F>>C=C1OB1O.F  80.3 ± 0.4
C/C=C\C(F)=C\C>>C=CC=C=CC.F  71.7 ± 0.6
C[C@H]1C[C@@H](F)CO1>>CC1CC=CO1.F  63.4 ± 0.5